Retro-[2+2] cycloaddition: 6 computed examples (gas phase, no zero-point energy; products apart; closed-shell steps only; machine-learned potential)

barrier, reaction energy in eV
- C=C1OOC1(C)OO → C=C=O.CC(=O)OO: 0.82 ± 0.09, -3.15 ± 0.01
- C=C1OC(=C)[C@H]2NN[C@@H]12 → C=c1ccc(=C)o1.N=N: 1.67 ± 0.09, -0.02 ± 0.03
- CC1N=C(SC(F)=S)C1=C=O → CC=C=C=O.N#CSC(F)=S: 1.84 ± 0.09, +0.73 ± 0.03
- S=C1OCC1CS → C=CCS.O=C=S: 1.90 ± 0.02, -0.71 ± 0.02
- C[C@H](F)[C@@]1(O)CCO1 → C=C(O)C(C)F.C=O: 2.53 ± 0.03, +0.80 ± 0.02
- C[C@]12C[C@@]1(C#N)CO2 → C=O.CC1=C(C#N)C1: 2.93 ± 0.09, +1.35 ± 0.02